C=COc1ccccc1 with 6 partners: lowest calculated barriers found (electronic energies, gas phase; relative to separate molecules; closed-shell steps only; machine-learned potential, ±0.7 kcal/mol)

hydrogen bromide: CC(Br)Oc1ccccc1, barrier 16.4 kcal/mol, ΔE -23.6 kcal/mol
hydrogen chloride: CC(Cl)Oc1ccccc1, barrier 21.0 kcal/mol, ΔE -22.0 kcal/mol
formic acid: CC(OC=O)Oc1ccccc1, barrier 24.2 kcal/mol, ΔE -21.2 kcal/mol
hydrogen fluoride: CC(F)Oc1ccccc1, barrier 33.4 kcal/mol, ΔE -22.2 kcal/mol
hydroxylamine: CC(ON)Oc1ccccc1, barrier 41.0 kcal/mol, ΔE -23.9 kcal/mol
furan: C=CO[C@@]12C=C[C@@H](C=C1)[C@H]1OC=C[C@H]12, barrier 41.1 kcal/mol, ΔE 16.2 kcal/mol